[1,5] hydrogen shift, calculated (electronic energies, gas phase; closed-shell steps only; from a machine-learned potential)

(reaction energy, barrier; kcal/mol)
C/C=C(\C(=O)/C=C\N)C(C)O>>C/C=C(\C(O)=C\C=N)C(C)O  5.9 ± 0.8  10.7 ± 0.8
NC1CO/C(=N/CCl)C1=S>>NC1COC(/N=C\Cl)=C1S  0.8 ± 0.7  30.6 ± 0.7
C=CC/C(=N/C)C(C)=N>>C=CC/C(N=C)=C(\C)N  -2.5 ± 0.6  33.5 ± 0.6
C/C=C(\C(=O)/C=C\N)C(C)O>>C=C/C(=C(O)/C=C\N)C(C)O  15.0 ± 0.8  36.2 ± 0.8
C=C=C(C=C)C(C)C=O>>C#C/C(=C\C)C(C)C=O  -0.1 ± 0.4  49.4 ± 0.4
C/C=C(\N)C(Cl)=C=O>>C=C/C(N)=C(/Cl)C=O  -12.6 ± 0.6  59.5 ± 2.1
C=CC(=C)C1=CC/1=N\[SiH3]>>C=CC(=C)C1=C(N=[SiH2])C1  19.3 ± 0.6  66.1 ± 0.7
C=CC#CNC(Cl)CC>>CC=C=C=NC(Cl)CC  1.1 ± 0.6  67.6 ± 0.6
CC1=CO[C@@H](Cl)C(=C=S)[C@H]1N>>C=C1C=[O+][C@@H](Cl)/C(=C\[S-])[C@H]1N  36.4 ± 2.2  69.0 ± 0.8
N#CC=C1CC1>>N=C=CC1=CC1  38.9 ± 0.4  75.0 ± 0.4